Calculated reactions, lowest barriers found (electronic energies, gas phase; reactants and products apart; closed-shell steps only)

product, barrier, reaction energy (kJ/mol)

**CC1=C(CO)SCN(O)C1**
CC1=C(CO)SCN=C1.O	233 ± 3	-119 ± 3
CC1=C(CO)SC=NC1.O	242 ± 3	-124 ± 3
C[C@@H]1CN(O)CS[C@H]1C=O	270 ± 3	-40 ± 3
C=C1CN(O)CSC1=C.O	283 ± 3	+55 ± 3
CC(C)=C(CO)SCN=O	423 ± 3	+78 ± 3
CS/C(CO)=C(/C)CN=O	430 ± 3	+83 ± 3

**CC[C@@H]1N2[C@@H](C)[C@]12Cl**
C/C=C(Cl)/N=C/CC	138 ± 2	-133 ± 2
C/C=N\C(Cl)=C/CC	163 ± 2	-107 ± 2
CC[C@@H](Cl)C1=N[C@H]1C	208 ± 9	-44 ± 2
CC[C@@H]1N=C1[C@@H](C)Cl	213 ± 9	-44 ± 2
C=C[C@@]1(Cl)N[C@H]1CC	300 ± 2	-54 ± 2

**CC(C)(F)C(/C=C/Cl)NN**
CC(C)=C(/C=C/Cl)NN.F	244 ± 3	+46 ± 3
CC(C)(F)C(=N)/C=C/Cl.N	260 ± 3	-60 ± 3
CC(C)(F)[C@@H]1[C@H](CCl)N1N	278 ± 3	+27 ± 3
C=CCl.CC(C)(F)/C=N/N	422 ± 3	+54 ± 3
C[C@@]1(F)C[C@@H](CCl)[C@H]1NN	435 ± 3	+5 ± 3

**CO[C@@H]1O[SiH2]C(O)(O)[C@@H](N)S1**
CO[C@@H]1O[SiH2]C(=O)[C@@H](N)S1.O	173 ± 3	+37 ± 3
COC(O[SiH2][C]O)SC=N.O	393 ± 3	+346 ± 3

**C#C/C=C(/C)N.C=COCON**
C=C(/C=C(/C)N)C(=C)OCON	373 ± 4	-157 ± 4

**O=C=C1C=C(O)C1**
C=C(O)C=C=C=O	158 ± 2	-22 ± 1
O=CC1=CC(O)=C1	287 ± 2	+109 ± 1
O=C1[C@@H]2C(O)=C[C@H]12	290 ± 1	+84 ± 2
CC(=C=O)C=C=O	317 ± 1	-66 ± 1

**CN/C(=C\N)OB(C)C**
C[NH2+][C-](C=N)OB(C)C	158 ± 3	+153 ± 3
C=[B-](C)O/C(CN)=[NH+]\C	198 ± 3	+114 ± 3
CB(C)O.CN=C=CN	286 ± 3	+100 ± 3
CB(C)O.CNC#CN	289 ± 3	+147 ± 3

**CC1=CCCCNN1**
CC(=N)CCCC=N	209 ± 3	-68 ± 2
C=CNNC(C)C=C	312 ± 2	+87 ± 2

**CC(C)[C@@](C)(Cl)S[C@H](N)O**
CC(C)C(C)(S)Cl.NC=O	99 ± 3	-12 ± 3
C=C(SC(N)O)C(C)C.Cl	126 ± 3	+69 ± 3
CC(C)C(C)(S)Cl.N=CO	128 ± 3	+33 ± 3
CC(C)C(C)(Cl)SC=N.O	214 ± 3	+42 ± 3

**CC(C)(C#CC=C=S)CF**
CC1(C)C(=C=CC=S)C1F	306 ± 9	+54 ± 3
CC1(C)C=C=C[C]SC1F	341 ± 3	+157 ± 3

**BN1SC1F.CC1=COC1C**
CC1OC([BH-]2N3C(F)[S+]23)C1C	62 ± 3	-120 ± 3

**C/C(C(=O)O)=C(\F)COS**
CC(=C(O)O)/C(F)=C/OS	172 ± 3	+90 ± 3
CC(=C=O)/C(F)=C/OS.O	273 ± 3	+163 ± 3
C/C=C(\F)COS.O=C=O	285 ± 3	-20 ± 3